Computed reactant, transition state and product (electronic energies, gas phase; ±0.6 kcal/mol)

CSC(O)(S)CCN → CS.NCCC(O)=S (loss of methanethiol)

Reactant (Å):
C -2.20 0.75 1.59
S -0.64 1.64 1.57
C 0.18 0.99 0.07
O 1.42 1.65 0.01
S -0.84 1.29 -1.43
C 0.49 -0.50 0.18
C 1.25 -1.06 -1.01
N 1.51 -2.48 -0.78
H -2.72 0.87 0.65
H -2.05 -0.31 1.81
H -2.79 1.19 2.39
H 1.25 2.58 -0.18
H -1.34 2.45 -1.00
H -0.45 -1.04 0.30
H 1.08 -0.64 1.09
H 2.21 -0.55 -1.08
H 0.71 -0.85 -1.93
H 0.64 -3.00 -0.85
H 2.12 -2.84 -1.49

Transition state (Å), 32.6 kcal/mol above it:
C -2.18 0.67 1.55
S -0.76 1.76 1.45
C 0.24 1.02 -0.07
O 1.44 1.71 -0.02
S -0.83 1.55 -1.41
C 0.49 -0.45 0.14
C 1.24 -1.06 -1.03
N 1.39 -2.50 -0.81
H -2.50 0.46 0.53
H -1.90 -0.23 2.08
H -2.96 1.20 2.09
H 1.34 2.45 -0.63
H -1.24 2.42 0.23
H -0.47 -0.97 0.26
H 1.07 -0.60 1.05
H 2.23 -0.62 -1.09
H 0.71 -0.81 -1.96
H 0.50 -2.97 -0.94
H 2.02 -2.90 -1.49

Product (Å), at 1.4 kcal/mol:
C -2.37 0.79 1.84
S -1.06 1.96 2.27
C 0.38 0.97 -0.95
O 1.51 1.67 -0.85
S -0.94 1.51 -1.74
C 0.52 -0.37 -0.29
C 1.43 -1.29 -1.10
N 1.50 -2.59 -0.44
H -2.32 0.53 0.79
H -2.19 -0.11 2.44
H -3.35 1.19 2.09
H 1.36 2.51 -1.31
H -1.36 2.88 1.35
H -0.47 -0.82 -0.20
H 0.94 -0.24 0.70
H 2.43 -0.86 -1.13
H 1.06 -1.34 -2.13
H 0.61 -3.07 -0.52
H 2.19 -3.18 -0.89

Changing bonds at start, saddle and product (Å; atoms numbered as listed): S2-C3 1.83, 1.97, 3.66; S5-H13 1.34, 1.90, 3.40; S2-H13 2.78, 1.48, 1.34